Easiest reactions found, calculated (gas phase, electronic energies; closed-shell steps only; ±4 kJ/mol)

C[Si](C)(C)c1cccnc1CC#N

| product | reaction energy (kJ/mol) | barrier (kJ/mol) | kind |
|---|---|---|---|
| C[Si](C)(C)C1=CC=CN/C1=C\C#N | 37 | 237 | hydrogen shift |

C[C@H]1[C@H](F)[C@@]12CC=NC2

| product | reaction energy (kJ/mol) | barrier (kJ/mol) | kind |
|---|---|---|---|
| CC(CF)C1=CC=NC1 | -61 | 272 |  |

CC#Cc1ncccc1S(C)=O

| product | reaction energy (kJ/mol) | barrier (kJ/mol) | kind |
|---|---|---|---|
| [CH2-][S+](O)c1cccnc1C#CC | 133 | 233 | [1,3] hydrogen shift |
| [CH2-][S+]1OC2CC=NC(C#CC)=C21 | 263 | 488 |  |